Calculated reactions, lowest barriers found (gas phase, electronic energies)

Reactions of C[C@]12CS[C@@]1(Cl)S2
1. CC1(C(=S)Cl)CS1; activation energy 36.2 ± 0.6 kcal/mol   ΔE -6.5 ± 0.5 kcal/mol
2. C=C(C)SC(=S)Cl; activation energy 43.0 ± 2.1 kcal/mol   ΔE -6.0 ± 0.5 kcal/mol
3. CC1(Cl)CSC1=S; activation energy 44.0 ± 0.6 kcal/mol   ΔE -15.7 ± 0.5 kcal/mol
4. C=C1CSC1(S)Cl; activation energy 58.3 ± 0.5 kcal/mol   ΔE 3.0 ± 0.5 kcal/mol
5. CC1=CSC1(S)Cl; activation energy 63.0 ± 0.5 kcal/mol   ΔE 2.3 ± 0.5 kcal/mol